Loss of hydrogen bromide, calculated barrier and reaction energy (gas phase, no zero-point energy; products apart; closed-shell steps only; ±0.5 kcal/mol)

barrier, reaction energy in kcal/mol
ClC1=C=COC(Br)N1 | Br.ClC1=C=COC=N1 | 22 | +12
N[C@]1(Br)CC[C@@H]1S | Br.NC1=CCC1S | 27 | +25
CC[C@](C)(N)[C@@](C)(O)Br | Br.CCC(C)(N)C(C)=O | 31 | +13
N=C=C1CC1(O)Br | Br.N=C=C1CC1=O | 32 | +15
OC(Br)CCCl | Br.O=CCCCl | 33 | +13
C/C=C/C(C)(Br)CCC | Br.C=C(/C=C/C)CCC | 41 | +19
OC(Br)CCCl | Br.O/C=C/CCl | 46 | +21
CSC1(Br)CC1 | Br.CSC1=CC1 | 47 | +41
C=C[C@H](C)[C@@](C)(Br)C=N | Br.C=CC(C)C(=C)C=N | 48 | +18
C[C@H](CCBr)[C@H]1CC1=O | Br.C=C[C@@H](C)[C@H]1CC1=O | 60 | +22
NC(F)CBr | Br.CC(=N)F | 60 | +10
C[SiH](Br)C#N | Br.C=[SiH]C#N | 85 | +79